Isomers, calculated energies in kJ/mol (gas phase, no zero-point energy; best shapes found; ±3 kJ/mol)

CC1=C(C=N)C(C)C1 < C=C1CC(C)/C1=C/N < C=C1C[C@@H](C)[C@H]1C=N
0, 7, 17

CC#C/C(C)=C(\S)C(N)=O < C/C=C1\C\C1=C(/S)C(N)=O < C=C(C#CC)/C(S)=C(/N)O < C=C1/C(=C\C)C1(S)C(=N)O
0, 57, 86, 141